Calculated reactions (electronic energies, gas phase; relative to the pair in contact; products in contact; closed-shell steps only)

[NH3:3].[O-]/C(F)=C\C1C[CH2:1][CH2:2]1 → [O-]/C(F)=C\C(C[CH2:1][NH2:3])[CH3:2] (two become one): broken C1–C2, N3–H4; formed C1–N3, C2–H4; ΔE = -14.1 ± 0.6 kcal/mol   activation energy 95.4 ± 2.2 kcal/mol


O=C(/C=C/CCl)[NH2:1].[O-][N+]([O-])=[CH2:2] → O=[N+]([O-])[CH3:2].[O-]C(/C=C/CCl)=[NH:1] (hydrogen transfer between molecules): broken N1–H3; formed H3–C2; ΔE = 7.7 ± 0.8 kcal/mol   activation energy 18.7 ± 0.8 kcal/mol

C=[N+]([O-])[O-:4].NC(=O)/[CH:1]=C/[CH2:2][Cl:3] → C=[N+]([O-])[O:4][CH:1](C=[CH2:2])C(N)=O.[Cl-:3] (exchange): broken C2–Cl3; formed C1–O4; ΔE = -1.7 ± 0.8 kcal/mol   activation energy 21.6 ± 0.8 kcal/mol

NC(=O)/[CH:1]=C/[CH2:2][Cl:3].[O-][N+]([O-])=[CH2:4] → NC(=O)[CH:1](C=[CH2:2])[CH2:4][N+](=O)[O-].[Cl-:3] (exchange): broken C2–Cl3; formed C1–C4; ΔE = -37.4 ± 0.8 kcal/mol   activation energy 21.9 ± 0.8 kcal/mol

C=[N+]([O-])[O-:2].NC(=O)/C=C/[CH2:1]Cl → C=[N+]([O-])[OH:2].N/C([O-])=C/C=[CH:1]/Cl (hydrogen transfer between molecules): broken C1–H3; formed H3–O2; ΔE = 25.7 ± 0.8 kcal/mol   activation energy 26.5 ± 0.8 kcal/mol


O=[C:1]=NCc1ccncc1.[O-][N+]([O-])=[CH2:2] → O=[N+]([O-])[CH2:2]/[C:1]([O-])=N\Cc1ccncc1 (addition): formed C1–C2; ΔE = -4.3 ± 1.0 kcal/mol   activation energy 8.0 ± 1.0 kcal/mol

O=C=NCc1ccnc[cH:1]1.[O-][N+]([O-])=[CH2:2] → O=C=NCC1=CC=[N+]=C[CH:1]1[CH2:2]N([O-])[O-] (addition): formed C1–C2; ΔE = 22.9 ± 1.0 kcal/mol   activation energy 26.0 ± 1.0 kcal/mol

C=[N+]([O-])[O-:3].O=C=[N:2][CH2:1]c1ccncc1 → C=[N+]([O-])[O:3][CH2:1]c1ccncc1.[O-]C#[N:2] (substitution at carbon): broken C1–N2; formed C1–O3; ΔE = 4.0 ± 1.0 kcal/mol   activation energy 30.7 ± 1.0 kcal/mol